Easiest reactions found, calculated (gas phase, electronic energies; reactants and products apart; closed-shell steps only)

Start: O=C=N/N=C\C1(O)CS1

| product | barrier (kJ/mol) | reaction energy (kJ/mol) | kind |
|---|---|---|---|
| O=C=N/N=C\C(=O)CS | 149 ± 3 | -14 ± 3 |  |
| C=[S+]/C(O)=C/[N-]N=C=O | 220 ± 9 | 109 ± 3 | ring opening |

---

Start: ClC1NCCOS1

| product | barrier (kJ/mol) | reaction energy (kJ/mol) | kind |
|---|---|---|---|
| C1=NCCOS1.Cl | 70 ± 2 | 41 ± 2 | loss of hydrogen chloride |
| SOCC/N=C/Cl | 245 ± 2 | 64 ± 2 |  |
| OCCNC(=S)Cl | 312 ± 9 | -73 ± 2 |  |
| C=CNC(Cl)SO | 314 ± 2 | 26 ± 2 |  |

---

Start: C=C(F)N=O.NC#CC#CF

| product | barrier (kJ/mol) | reaction energy (kJ/mol) | kind |
|---|---|---|---|
| [NH2+]=C=C=C=C(F)C/C(F)=N/[O-] | 33 ± 3 | -62 ± 9 | addition |
| [NH2+]=C=C=C=C(F)C/C(F)=N\[O-] | 53 ± 3 | -56 ± 9 | addition |
| NC1=C=C=C(F)C(F)(N=O)C1 | 108 ± 3 | -111 ± 3 | [4+2] cycloaddition |
| CC(F)(N=O)C(=C=N)C#CF | 113 ± 3 | -151 ± 3 | addition |

---

Start: CCO[Si@H](C)[C@H](C)S

| product | barrier (kJ/mol) | reaction energy (kJ/mol) | kind |
|---|---|---|---|
| CCO[Si](C)(S)CC | 266 ± 2 | -121 ± 2 |  |
| C=C.C[C@H](S)[Si@@H](C)O | 290 ± 2 | 64 ± 2 | loss of ethylene |
| CCO[SiH](S)C(C)C | 291 ± 2 | -69 ± 2 |  |
| CC=O.C[SiH2]C(C)S | 312 ± 2 | 189 ± 2 | loss of acetaldehyde |
| CCS[C@@H](C)[Si@@H](C)O | 328 ± 2 | -41 ± 2 |  |

---

Start: NN1CC2CCC=C21

| product | barrier (kJ/mol) | reaction energy (kJ/mol) | kind |
|---|---|---|---|
| N=NCC1C=CCC1 | 212 ± 9 | -87 ± 2 |  |

---

Start: C=C(C)COCCN

| product | barrier (kJ/mol) | reaction energy (kJ/mol) | kind |
|---|---|---|---|
| C=C(C)C.NCC=O | 207 ± 2 | 13 ± 2 |  |
| C=COCC(=C)C.N | 308 ± 2 | 49 ± 2 | loss of ammonia |
| CC1(C)COCC1N | 355 ± 3 | -73 ± 2 |  |
| CC1CNCCOC1 | 405 ± 2 | -31 ± 2 |  |
| C[C@H]1COC[C@@H](N)C1 | 439 ± 2 | -89 ± 2 |  |

---

Start: N=CC(=O)F

| product | barrier (kJ/mol) | reaction energy (kJ/mol) | kind |
|---|---|---|---|
| C#N.F.[C-]#[O+] | 229 ± 2 | 50 ± 1 |  |
| N=CF.[C-]#[O+] | 262 ± 2 | 31 ± 1 | loss of carbon monoxide |
| OC1(F)C=N1 | 281 ± 8 | 159 ± 1 |  |
| N=C=C(O)F | 344 ± 2 | 172 ± 2 | [1,3] hydrogen shift |

---

Start: CC#CSC(=O)CBCC

| product | barrier (kJ/mol) | reaction energy (kJ/mol) | kind |
|---|---|---|---|
| CC[BH-](CC#[O+])C(C)=C=S | 64 ± 3 | 38 ± 3 | [3,3] sigmatropic shift |
| C[C@H]1[C@@H](C)[C@]12BCC(=O)S2 | 165 ± 3 | -108 ± 3 |  |

---

Start: NN1CC1(Br)N=O

| product | barrier (kJ/mol) | reaction energy (kJ/mol) | kind |
|---|---|---|---|
| [NH2+]=NC/C(Br)=N\[O-] | 41 ± 9 | 28 ± 9 | ring opening |

---

Start: C#CN(CN=C)PCN=S

| product | barrier (kJ/mol) | reaction energy (kJ/mol) | kind |
|---|---|---|---|
| C=NCC=C=NPCN=S | 111 ± 9 | -76 ± 9 | [3,3] sigmatropic shift |
| C=C=[N+](CN=C)P/C=N\[S-] | 133 ± 9 | 11 ± 9 | [1,5] hydrogen shift |
| C#CN(CN=C)P/C=N\S | 217 ± 9 | -52 ± 9 | [1,3] hydrogen shift |

---

Start: NC[C@H]1C=COC[C@H]1F

| product | barrier (kJ/mol) | reaction energy (kJ/mol) | kind |
|---|---|---|---|
| C=CF.NC/C=C/C=O | 237 ± 3 | 118 ± 3 | retro-[4+2] cycloaddition |
| C=N.FC1C=CCOC1 | 239 ± 3 | 117 ± 3 |  |
| F.NCC1C=COC=C1 | 260 ± 3 | 37 ± 3 | loss of hydrogen fluoride |
| C=C1C=COCC1F.N | 270 ± 3 | 45 ± 3 | loss of ammonia |
| NC[C@@H]1C=C[C@H](F)CO1 | 277 ± 4 | 9 ± 3 | [1,3] shift of a group |
| C=C(F)C(CN)CC=O | 349 ± 9 | 11 ± 3 |  |

---

Start: O=C1CC=C2CC12F

| product | barrier (kJ/mol) | reaction energy (kJ/mol) | kind |
|---|---|---|---|
| OC12CC=C1C=C2F | 276 ± 2 | 112 ± 2 |  |
| O=C1CC(F)C2=C1C2 | 277 ± 3 | 23 ± 2 | [1,3] shift of a group |
| OC1=CC=C2CC12F | 280 ± 2 | 2 ± 2 | [1,3] hydrogen shift |
| F.O=C1CC=C2C=C12 | 307 ± 2 | 134 ± 3 | loss of hydrogen fluoride |